Easiest reactions found, calculated (electronic energies, gas phase; reactants and products apart; machine-learned potential, ±2 kJ/mol)

product, barrier, reaction energy (kJ/mol)

From C/N=C(\F)CS.C=CC(=C)C#N
C=NC(F)(CS)CCC(=C)C#N	147	-79  (addition)

From C=C(O)C1(CC)CN1
C=[NH+][C-](CC)C(=C)O	192	53  (ring opening)
CCC1(C(C)=O)CN1	229	-56  ([1,3] hydrogen shift)
CC[C@]12CN1[C@]2(C)O	262	48
C=C(O)/C(CC)=N/C	266	-66
C=C(O)/C(=C/C)CN	272	-51
C=C(O)C1(CC)[CH-][NH2+]1	292	216  ([1,2] hydrogen shift)
C=C(O)/C(CC)=N\C	307	-31
C#CC1(CC)CN1.O	353	129  (loss of water)